[R]CC#N with dimethylamine (addition): computed barriers against R (electronic energies, gas phase; relative to separate molecules; lowest routes found; from a machine-learned potential, ±0.03 eV)

R = cyanomethyl: CNC.N#CCCC#N → CN(C)C(=N)CCC#N

barrier relative to R = H, reaction energy (eV)
- trifluoromethoxy  -0.32  -0.86
- cyanomethyl  -0.20  -0.68
- mercapto  -0.19  -0.69
- carboxy  -0.19  -0.71
- ethynyl  -0.19  -0.71
- propynyl  -0.16  -0.72
- amino  -0.12  -0.63
- 2-thienyl  -0.10  -0.64
- 2-furyl  -0.10  -0.64
- propargyl  -0.08  -0.57
- fluoromethyl  -0.07  -0.59
- silyl  -0.03  -0.55
- isopropyl  -0.02  -0.52
- ethyl  -0.01  -0.51
- dimethylphosphino  0.00  -0.52
- H  0.00  -0.53
- tert-butyl  +0.03  -0.43
(R = H: 2.09 eV)